Reactions found by calculation (electronic energies, gas phase; closed-shell steps only; from a machine-learned potential)

C1O[C@H]1[C@@H:3]1[CH2:1][S:2]1>>C1OC1/[CH:3]=[CH:1]/[SH:2]
broken C1-H4, S2-C3; formed S2-H4
barrier 2.42 ± 0.09 eV   ΔE = +0.10 ± 0.02 eV

C1O[C@H]1[C@@H:3]1[CH2:1][S:2]1>>C1OC1[C:3](=[CH2:1])[SH:2]
broken C1-S2, C3-H4; formed S2-H4
barrier 2.62 ± 0.09 eV   ΔE = +0.08 ± 0.02 eV

C1S[C@@H]1[C@H:1]1[CH2:2][O:3]1>>C1SC1[C:1]([CH3:2])=[O:3]
broken C1-H4, C2-O3; formed C2-H4
barrier 2.70 ± 0.09 eV   ΔE = -1.24 ± 0.02 eV

C1O[C@H:4]1[C@@H:3]1[CH2:1][S:2]1>>C1O[CH:4]1[CH2:1][CH:3]=[S:2]
broken C1-S2, C3-C4; formed C1-C4
barrier 2.94 ± 0.09 eV   ΔE = +0.12 ± 0.02 eV

C1S[C@@H:1]1[C@H:2]1C[O:3]1>>C1S/[C:1]1=[CH:2]\C[OH:3]
broken C1-H4, C2-O3; formed O3-H4
barrier 3.10 ± 0.02 eV   ΔE = -0.16 ± 0.02 eV

C1[C@H:2]([C@H]2S[CH2:1]2)[O:3]1>>C([CH:2]1[C@H]2S[C@@H:1]21)[OH:3]
broken C1-H4, C2-O3; formed C1-C2, O3-H4
barrier 3.48 ± 0.02 eV   ΔE = +0.63 ± 0.02 eV

F[CH:1]1[CH2:2]/[C:3]1=C\Cl>>F[C:1]([CH3:2])=[C:3]=CCl
broken C1-H4, C2-C3; formed C2-H4
barrier 2.98 ± 0.02 eV   ΔE = -0.33 ± 0.02 eV